Calculated reactions (gas phase, no zero-point energy; relative to separate molecules; closed-shell steps only)

From N#CCC1CN1.NO
* N=C(CC1CN1)NO, Ea = 52 ± 1 kcal/mol
* N=C(CC1CN1)ON, Ea = 53 ± 1 kcal/mol

* * *

From C/N=C(\C)[SiH2]NN
* CN/C(C)=[SiH]/NN, Ea = 52 ± 1 kcal/mol
* C/N=C(\C)[SiH](N)N, Ea = 62 ± 1 kcal/mol

* * *

From CC(C)=CC=N.OCN1NO1
* CC(C)(CC=N)OCN1NO1, Ea = 52 ± 1 kcal/mol
* CC(C)(CC=N)N1ON1CO, Ea = 63 ± 1 kcal/mol
* CC(C)C(C=N)N1ON1CO, Ea = 73 ± 1 kcal/mol

* * *

From C=C(N)C(=O)N(CC)OCO
* C/C=[N+](OCO)/C([O-])=C(\C)N, Ea = 48 ± 1 kcal/mol
* C=C(N)C1(O)OCON1CC, Ea = 53 ± 1 kcal/mol
* C=C(N)C(=O)N(O)CC.C=O, Ea = 54 ± 1 kcal/mol

* * *

From C#N.C1CC1C1CN1
* N=CN1CC1C1CC1, Ea = 54 ± 1 kcal/mol
* N=CC1(C2CN2)CC1, Ea = 90 ± 1 kcal/mol

* * *

From C1CN1.Cl
* NCCCl, Ea = 31 ± 1 kcal/mol
* CNCCl, Ea = 50 ± 1 kcal/mol
* C1=NC1.Cl.[H][H], Ea = 65 ± 1 kcal/mol

* * *

From C#CC1CN1.NO
* C=C(ON)C1CN1, Ea = 49 ± 1 kcal/mol
* NO/C=C/C1CN1, Ea = 50 ± 1 kcal/mol

* * *

From C=C1NCC(C)(C)C1(N)N
* C=C1NCC(C)(C)C1=N.N, Ea = 58 ± 1 kcal/mol
* CC1(C)CN[C@]2(C)N[C@]12N, Ea = 58 ± 1 kcal/mol
* CC1=NCC(C)(C)C1(N)N, Ea = 66 ± 1 kcal/mol
* C=CNCC(C)(C)C(=N)N, Ea = 78 ± 1 kcal/mol
* C=C(NCC(C)C)C(=N)N, Ea = 88 ± 2 kcal/mol